Calculated barriers for different R in [R]CC(=O)C=CCl ([1,3] hydrogen shift) (gas phase, no zero-point energy; closed-shell steps only; lowest routes found; from a machine-learned potential, ±2 kJ/mol)

R = trifluoromethoxy: O=C(/C=C/Cl)COC(F)(F)F → OC(=C=CCl)COC(F)(F)F

barrier, kJ/mol
O=C(/C=C/Cl)CCl → OC(=C=CCl)CCl: 297
O=C(/C=C/Cl)COC(F)(F)F → OC(=C=CCl)COC(F)(F)F: 296
CC(=O)/C=C\Cl → CC(O)=C=CCl: 269
O=C(/C=C/Cl)CC(F)F → OC(=C=CCl)CC(F)F: 291
O=C(/C=C/Cl)CBr → OC(=C=CCl)CBr: 298